Calculated reactions, lowest barriers found (gas phase, no zero-point energy; products apart)

# C/C=C1/[C@H](C=O)[C@]1(Cl)Br

| product | reaction energy (kcal/mol) | barrier (kcal/mol) |
|---|---|---|
| CCC1=CC1(Cl)Br.[C-]#[O+] | 4.7 ± 0.6 | 50.7 ± 0.6 |

* * *

# CSC1=C(C)N(S)CCC1

| product | reaction energy (kcal/mol) | barrier (kcal/mol) |
|---|---|---|
| CSC1CCC[N+]([S-])=C1C | -4.0 ± 0.7 | 53.5 ± 0.7 |
| C=C.C=C(SC)/C(C)=N/S | 35.0 ± 0.7 | 58.2 ± 0.7 |
| C.C=C1C(=S)CCCN1S | 18.1 ± 0.7 | 65.7 ± 2.1 |
| C=CCC(SC)/C(C)=N/S | 9.4 ± 0.7 | 76.3 ± 0.7 |
| C=C1C(SC)CCC[NH+]1[S-] | 16.9 ± 0.7 | 81.5 ± 0.7 |